Computed barriers for different R in [R]C=C=O with hydroxyborane (addition) (electronic energies, gas phase; relative to separate molecules; lowest routes found; machine-learned potential, ±0.6 kcal/mol)

R = fluoro: BO.O=C=CF → BO/C(O)=C/F

| R | barrier (kcal/mol) | reaction energy (kcal/mol) |
|---|---|---|
| fluoro | 33.6 | -20.4 |
| dimethylamino | 36.8 | -18.1 |
| propargyl | 38.4 | -11.3 |
| trifluoromethyl | 38.7 | -11.1 |
| methoxymethyl | 39.1 | -8.9 |
| cyclobutyl | 40.8 | -8.4 |